Computed reactions and their energies (gas phase, electronic energies; relative to the pair in contact; products in contact; closed-shell steps only; from a machine-learned potential, ±0.7 kcal/mol)

{
 "reactant": "C=[N+]([O-])[O-].O=C/C=C\\S",
 "reactions_kcal_mol": [
  {
   "product": "C=[N+]([O-])O.O=C/C=C\\[S-]",
   "reaction_energy": -1,
   "type": "hydrogen transfer between molecules"
  }
 ]
}

{
 "reactant": "COC(C)=[NH2+].N",
 "reactions_kcal_mol": [
  {
   "product": "C.COC#N.[NH4+]",
   "reaction_energy": 33,
   "type": "loss of methane"
  }
 ]
}

{
 "reactant": "F.N=C=NC=[N+]([O-])[O-]",
 "reactions_kcal_mol": [
  {
   "product": "F.N#C/N=C\\N([O-])O",
   "reaction_energy": -3
  },
  {
   "product": "O=NO.[N-]=C=NCF",
   "reaction_energy": -8
  }
 ]
}

{
 "reactant": "C=[N+]([O-])[O-].OB(O)C1CO1",
 "reactions_kcal_mol": [
  {
   "product": "C=[N+]([O-])O[B-](O)(O)C1CO1",
   "reaction_energy": 1,
   "type": "addition"
  },
  {
   "product": "C=[N+]([O-])OC(CO)B([O-])O",
   "reaction_energy": -3
  },
  {
   "product": "O=[N+]([O-])CC1CO[B-]1(O)O",
   "reaction_energy": -29
  },
  {
   "product": "O=[N+]([O-])CC(CO)B([O-])O",
   "reaction_energy": -34
  },
  {
   "product": "C=[N+]([O-])OCC([O-])B(O)O",
   "reaction_energy": 16
  },
  {
   "product": "O=[N+]([O-])CCC(O)B([O-])O",
   "reaction_energy": -27
  },
  {
   "product": "C[N+](=O)[O-].O[B-](O)=C1CO1",
   "reaction_energy": 45,
   "type": "hydrogen transfer between molecules"
  },
  {
   "product": "C=CB(O)O.C=O.O=N[O-]",
   "reaction_energy": -20,
   "type": "loss of formaldehyde"
  },
  {
   "product": "O=[N+]([O-])CCOC=[B-](O)O",
   "reaction_energy": 19
  }
 ]
}

{
 "reactant": "C=[N+]([O-])[O-].FCc1ccccn1",
 "reactions_kcal_mol": [
  {
   "product": "C[N+](=O)[O-].FCc1c[c-]ccn1",
   "reaction_energy": 31,
   "type": "hydrogen transfer between molecules"
  },
  {
   "product": "C[N+](=O)[O-].FCC1=CC=C=C[N-]1",
   "reaction_energy": 33,
   "type": "hydrogen transfer between molecules"
  }
 ]
}

{
 "reactant": "C=[N+]([O-])[O-].O=C=CCc1ccco1",
 "reactions_kcal_mol": [
  {
   "product": "C[N+](=O)[O-].[O-]C#CCc1ccco1",
   "reaction_energy": 8,
   "type": "hydrogen transfer between molecules"
  },
  {
   "product": "O=C=CCC(=O)C(/C=C\\[O-])CN=O",
   "reaction_energy": -20
  }
 ]
}